Easiest reactions found, calculated (electronic energies, gas phase; reactants and products apart; closed-shell steps only)

CC1(PN)CC1.NC(=O)C(=O)O

| product | reaction energy (kcal/mol) | barrier (kcal/mol) |
|---|---|---|
| CC1(PNC(=O)C(=O)O)CC1.N | 1.5 ± 0.8 | 52.8 ± 0.8 |

CC(=O)CBO

| product | reaction energy (kcal/mol) | barrier (kcal/mol) |
|---|---|---|
| CC1(O)CBO1 | 20.8 ± 0.4 | 51.1 ± 0.4 |
| C/C(O)=C/BO | 4.2 ± 0.4 | 58.5 ± 0.5 |
| CC1CB(O)O1 | -20.3 ± 0.4 | 58.9 ± 0.5 |
| O=C1CB(O)C1.[H][H] | 39.5 ± 0.4 | 71.1 ± 0.4 |

CCO/C(CC(C)C)=N/C

| product | reaction energy (kcal/mol) | barrier (kcal/mol) |
|---|---|---|
| C=C.CNC(=O)CC(C)C | 3.7 ± 0.7 | 49.2 ± 0.7 |
| CC=O.CN[C]CC(C)C | 51.5 ± 0.7 | 85.4 ± 0.7 |
| C=NC(=C)OCC.CCC | 31.6 ± 0.7 | 86.2 ± 2.1 |

C=CC(C)N=S.CO/C=C\BO

| product | reaction energy (kcal/mol) | barrier (kcal/mol) |
|---|---|---|
| C=C/C(C)=N/SC(BO)COC | -41.2 ± 2.2 | 11.7 ± 2.2 |
| CO/C=C\B(O)CCC(C)N=S | -33.8 ± 2.2 | 24.4 ± 2.2 |
| CO/C=C\B(O)[C@@H](C)[C@H](C)N=S | -34.8 ± 2.2 | 26.4 ± 2.2 |
| CO[C@@H](/C=B/O)[C@@H](C)[C@@H](C)N=S | 4.1 ± 2.2 | 54.3 ± 2.2 |

CC(O)SCl.NC#COCO

| product | reaction energy (kcal/mol) | barrier (kcal/mol) |
|---|---|---|
| C[C@@H](O[C@H](N)[C]OCO)SCl | -2.3 ± 0.8 | 45.6 ± 0.8 |

CC[C@@H](C)[C@@H](C)C=C=O

| product | reaction energy (kcal/mol) | barrier (kcal/mol) |
|---|---|---|
| CC[C@]1(C)[C@H](C=O)[C@@H]1C | 3.6 ± 0.4 | 58.3 ± 0.4 |
| C/C=C/C.C/C=C/C=O | 18.2 ± 0.4 | 61.1 ± 2.0 |
| C[C@H]1[C@@H](C)CC(=O)[C@@H]1C | -24.5 ± 0.4 | 62.3 ± 0.4 |
| C/C=C\C=O.C=CCC | 23.2 ± 0.4 | 65.8 ± 0.4 |
| C[C@@H]1CCC(=O)C[C@@H]1C | -25.8 ± 0.4 | 68.7 ± 0.4 |
| CC[C@H]1CC(=O)C[C@@H]1C | -23.8 ± 0.4 | 68.9 ± 0.4 |
| C#CO.C=CC(C)CC | 56.2 ± 0.4 | 72.5 ± 0.4 |
| CC[C@H]1CC(O)=C[C@@H]1C | -11.4 ± 0.4 | 73.2 ± 0.4 |

NN=C=C(N)O.O=C1SSC1=O

| product | reaction energy (kcal/mol) | barrier (kcal/mol) |
|---|---|---|
| NN=C=C(O)NC(=O)C(=O)SS | -25.7 ± 0.8 | 13.1 ± 0.8 |
| NN=C=C(O)NC1(O)SSC1=O | -5.1 ± 0.8 | 30.8 ± 0.8 |

CCCC(O)/C=C/PC

| product | reaction energy (kcal/mol) | barrier (kcal/mol) |
|---|---|---|
| CCC[C@@H](O)[C@@H]1CP1C | -3.6 ± 0.6 | 53.0 ± 2.1 |
| CCCC(O)C/C=P/C | 0.2 ± 0.6 | 60.5 ± 0.6 |
| CC/C=C\C=C\PC.O | 8.9 ± 0.6 | 70.2 ± 0.6 |
| C=CPC.CCCC=O | 15.2 ± 0.6 | 87.1 ± 0.7 |
| C.CCC/C(O)=C/C=P | 11.7 ± 0.6 | 89.2 ± 0.6 |
| CCC.CP/C=C/C=O | 10.1 ± 0.6 | 90.6 ± 0.6 |